Easiest reactions found, calculated (electronic energies, gas phase; products apart; machine-learned potential, ±2 kJ/mol)

reaction, barrier, reaction energy (kJ/mol)
C[C@@H]1C[C@](C)(Cl)[C@H]1C>>CC1=C(C)C(C)C1.Cl  222  91
C[C@@H]1C[C@](C)(Cl)[C@H]1C>>C=C1C[C@@H](C)[C@@H]1C.Cl  226  101
C[C@@H]1C[C@](C)(Cl)[C@H]1C>>CC1=C[C@@H](C)[C@@H]1C.Cl  228  102
C[C@@H]1C[C@](C)(Cl)[C@H]1C>>C[C@H]1[C@H](C)C1(C)CCl  268  30
C[C@@H]1C[C@](C)(Cl)[C@H]1C>>C=CCC(C)(Cl)CC  408  4
CC[C@@H](O)C(=O)[C@@](C)(N)CO>>C=O.CCC(O)/C(O)=C(/C)N  160  132
CC[C@@H](O)C(=O)[C@@](C)(N)CO>>CC/C(O)=C(\O)C(C)(N)CO  296  38
CC[C@@H](O)C(=O)[C@@](C)(N)CO>>C=O.CC[C@@H](O)C(=O)[C@@H](C)N  348  84